Computed reactant, transition state and product (electronic energies, gas phase; ±0.7 kcal/mol)

C/C(N)=C(C)/C(O)=C(/C)N → CC(=N)/C(O)=C(/C)C(C)N ([1,5] hydrogen shift)

24
reactant, positions in Å
C 1.808 -2.185 -0.622
C 0.695 -1.318 -0.116
N -0.491 -2.016 0.095
C 0.854 -0.006 0.177
C 2.193 0.694 0.056
C -0.258 0.811 0.688
O -0.007 1.497 1.875
C -1.440 1.016 0.081
C -2.536 1.849 0.660
N -1.762 0.386 -1.144
H 2.004 -2.993 0.084
H 1.529 -2.644 -1.573
H 2.726 -1.628 -0.774
H -0.590 -2.837 -0.478
H -1.329 -1.457 0.080
H 2.126 1.685 0.502
H 2.489 0.827 -0.986
H 2.996 0.160 0.561
H 0.509 0.915 2.435
H -2.252 2.240 1.630
H -3.446 1.255 0.763
H -2.766 2.690 0.002
H -2.336 0.979 -1.726
H -0.934 0.107 -1.654

24
transition state, 38.1 kcal/mol above the reactant
C 1.631 -1.746 -1.230
C 0.493 -1.176 -0.418
N -0.301 -2.237 0.172
C 0.741 -0.038 0.417
C 2.148 0.428 0.666
C -0.338 0.721 0.865
O -0.178 1.745 1.789
C -1.524 0.807 0.106
C -2.375 2.035 0.248
N -1.766 -0.110 -0.831
H 2.380 -2.219 -0.590
H 1.250 -2.514 -1.902
H 2.119 -0.984 -1.838
H -0.915 -2.645 -0.527
H -0.914 -1.852 0.879
H 2.186 1.407 1.140
H 2.687 0.501 -0.278
H 2.694 -0.288 1.284
H 0.482 1.473 2.427
H -2.646 2.187 1.291
H -3.284 1.938 -0.341
H -1.832 2.925 -0.071
H -2.390 0.258 -1.545
H -0.568 -0.587 -1.096

24
product, 3.0 kcal/mol relative to the reactant
C 1.639 -1.412 -1.407
C 0.384 -1.140 -0.590
N -0.010 -2.371 0.103
C 0.607 -0.064 0.447
C 1.903 -0.119 1.206
C -0.310 0.884 0.706
O -0.100 1.930 1.576
C -1.671 0.975 0.124
C -2.180 2.361 -0.162
N -2.335 -0.101 -0.070
H 2.435 -1.822 -0.787
H 1.417 -2.140 -2.189
H 1.998 -0.504 -1.888
H -0.067 -3.130 -0.565
H -0.946 -2.230 0.468
H 1.836 0.347 2.191
H 2.725 0.350 0.661
H 2.167 -1.162 1.375
H 0.817 1.911 1.860
H -2.280 2.922 0.766
H -3.145 2.312 -0.661
H -1.472 2.904 -0.787
H -3.238 0.124 -0.485
H -0.394 -0.797 -1.274

Bond lengths, start to saddle to product (Å; atoms in order): N10-H24 1.01, 1.32, 2.39; C2-H24 2.65, 1.39, 1.09


CC1(C)CCCNC1=O → CC1(C)CCCN=C1O ([1,3] hydrogen shift)

22
reactant, positions in Å
C 0.449 1.995 -0.773
C 0.481 0.554 -0.271
C 1.941 0.111 -0.125
C -0.255 0.455 1.070
C -0.599 -0.980 1.429
C -1.545 -1.531 0.383
N -0.993 -1.326 -0.945
C -0.144 -0.339 -1.343
O 0.149 -0.208 -2.522
H 0.915 2.650 -0.037
H 0.982 2.080 -1.717
H -0.577 2.331 -0.930
H 2.442 0.164 -1.089
H 2.024 -0.911 0.246
H 2.455 0.773 0.575
H -1.181 1.034 1.014
H 0.361 0.919 1.843
H -1.076 -1.035 2.407
H 0.302 -1.593 1.470
H -2.516 -1.035 0.474
H -1.705 -2.598 0.525
H -1.380 -1.848 -1.714

22
transition state, 42.6 kcal/mol above the reactant
C 0.423 1.971 -0.789
C 0.484 0.546 -0.246
C 1.947 0.110 -0.120
C -0.248 0.450 1.103
C -0.623 -0.984 1.462
C -1.579 -1.561 0.424
N -1.080 -1.294 -0.911
C -0.199 -0.380 -1.204
O 0.004 -0.418 -2.479
H 0.894 2.653 -0.079
H 0.944 2.041 -1.743
H -0.608 2.291 -0.939
H 2.430 0.125 -1.095
H 2.033 -0.896 0.288
H 2.473 0.798 0.542
H -1.160 1.051 1.055
H 0.384 0.890 1.877
H -1.093 -1.018 2.446
H 0.273 -1.605 1.511
H -2.572 -1.116 0.536
H -1.690 -2.636 0.552
H -0.901 -1.357 -2.225

22
product, 10.3 kcal/mol relative to the reactant
C 0.347 1.904 -0.810
C 0.428 0.490 -0.234
C 1.899 0.068 -0.149
C -0.230 0.457 1.150
C -0.601 -0.961 1.550
C -1.577 -1.529 0.534
N -1.162 -1.359 -0.852
C -0.298 -0.480 -1.139
O 0.085 -0.352 -2.436
H 0.817 2.601 -0.115
H 0.857 1.970 -1.768
H -0.690 2.210 -0.951
H 2.347 0.041 -1.141
H 2.008 -0.919 0.300
H 2.449 0.787 0.461
H -1.138 1.066 1.127
H 0.446 0.914 1.875
H -1.050 -0.980 2.544
H 0.292 -1.589 1.588
H -2.557 -1.056 0.648
H -1.729 -2.596 0.700
H -0.410 -1.028 -2.914

Changing bonds at start, saddle and product (Å; atoms numbered as listed): N7-H22 1.01, 1.33, 2.22; O9-H22 2.38, 1.33, 0.96